[R]NC(=S)NCC(C)=O ([1,3] hydrogen shift): computed barriers for 5 substituents R (gas phase, electronic energies; closed-shell steps only; lowest routes found; ±0.7 kcal/mol)

R = fluoromethyl: CC(=O)CNC(=S)NCF → CC(=O)C[NH2+]/C([S-])=N/CF

R,barrier relative to R = H / kcal/mol,reaction energy / kcal/mol
fluoromethyl,-1.1,25.4
methylthio,1.1,26.4
cyclobutyl,-3.1,26.4
H,0.0,27.9
hydroxy,-4.2,19.9
(R = H: 48.6 kcal/mol)